Retro-[2+2] cycloaddition, calculated barrier and reaction energy (gas phase, electronic energies; products apart; closed-shell steps only; from a machine-learned potential)

(barrier, reaction energy; kJ/mol)
C=C(Cl)C1=NOC1=C | C=C(Cl)C#N.C=C=O | 119 ± 9 | -149 ± 2
C=C1OCN1CN | C=C=NCN.C=O | 200 ± 2 | 64 ± 2
CC/C=C1\CC(=O)O1 | C=C=CCC.O=C=O | 208 ± 2 | -5 ± 1
CC/C=C1\CC(=O)O1 | C=C=O.CCC=C=O | 225 ± 1 | 120 ± 1
C[C@]12N=C(Cl)C(=N)[C@H]1CO2 | C=O.CC1=CC(=N)C(Cl)=N1 | 228 ± 9 | 72 ± 3
C1=CON2CCC2N=1 | C1=CON=CN=1.C=C | 240 ± 9 | 117 ± 2
C[C@]12C[C@H]1C(=S)S2 | CC1=CC1.S=C=S | 246 ± 9 | 102 ± 2
O=C(CCF)C1CCC1 | C=C.C=CC(=O)CCF | 247 ± 9 | 92 ± 3
ClC1COC1 | C=CCl.C=O | 297 ± 2 | 41 ± 2
CCC1=CC(C)(C)S1 | C#CCC.CC(C)=S | 330 ± 2 | 155 ± 2